Lowest calculated barriers found (gas phase, no zero-point energy; reactants and products apart; closed-shell steps only; from a machine-learned potential)

Reactions of C=C=C(CO)C(F)NCO
1. C=C=C(/C=N/CO)CO.F; activation energy 43.9 ± 0.7 kcal/mol; ΔE = 8.7 ± 0.7 kcal/mol  (loss of hydrogen fluoride)
2. C=O.CC#CC(F)NCO; activation energy 44.6 ± 0.7 kcal/mol; ΔE = 20.7 ± 0.7 kcal/mol  (loss of formaldehyde)
3. C=C=C(CO)C(N)F.C=O; activation energy 46.5 ± 0.7 kcal/mol; ΔE = 15.8 ± 0.7 kcal/mol  (loss of formaldehyde)
4. CC#CCO.OC/N=C\F; activation energy 55.1 ± 0.7 kcal/mol; ΔE = 20.7 ± 0.7 kcal/mol
5. C=C=C(CO)C(F)N=C.O; activation energy 57.9 ± 0.7 kcal/mol; ΔE = 15.5 ± 0.7 kcal/mol  (loss of water)
6. C=C(O)C(=C)C(F)NCO; activation energy 65.5 ± 0.7 kcal/mol; ΔE = -18.1 ± 0.7 kcal/mol  ([1,3] shift of a group)
7. C#CC(=C)C(F)NCO.O; activation energy 69.1 ± 0.7 kcal/mol; ΔE = 12.3 ± 0.7 kcal/mol  (loss of water)

---

Reactions of OCC1=C=C[SiH2]CC1
1. C#CC(=C)CC[SiH2]O; activation energy 47.6 ± 0.6 kcal/mol; ΔE = -30.6 ± 0.6 kcal/mol
2. O/C=C1\C=C[SiH2]CC1; activation energy 56.7 ± 0.6 kcal/mol; ΔE = -34.2 ± 0.6 kcal/mol  ([1,3] hydrogen shift)
3. C=C=C1CC[SiH2]OC1; activation energy 61.9 ± 0.6 kcal/mol; ΔE = -37.0 ± 0.6 kcal/mol
4. C1=CCC[SiH2]C=1.C=O; activation energy 83.8 ± 0.6 kcal/mol; ΔE = 21.3 ± 0.6 kcal/mol  (loss of formaldehyde)

---

Reactions of CC/N=C(\C)S.CSC1=C(O)C1
1. CCN(C(C)=S)[C@]1(O)C[C@H]1SC; activation energy 11.1 ± 0.8 kcal/mol; ΔE = -57.1 ± 0.8 kcal/mol  (addition)

---

Reactions of C=CC(CC)(SN)C(O)O
1. C/C=C(\CC)SN.O=CO; activation energy 43.8 ± 0.7 kcal/mol; ΔE = -1.7 ± 0.7 kcal/mol  (loss of formic acid)
2. C=CC(C=O)(CC)SN.O; activation energy 43.8 ± 0.7 kcal/mol; ΔE = 8.4 ± 0.7 kcal/mol  (loss of water)
3. C/C=C(\CC)C(O)O.N=S; activation energy 45.7 ± 0.7 kcal/mol; ΔE = 38.5 ± 2.1 kcal/mol
4. C/C=C(/SN)C(O)O.C=C; activation energy 61.6 ± 0.7 kcal/mol; ΔE = 24.3 ± 0.7 kcal/mol  (loss of ethylene)
5. C=CC(CC)SN.O=CO; activation energy 75.3 ± 0.7 kcal/mol; ΔE = 1.6 ± 0.7 kcal/mol  (loss of formic acid)
6. CCC1(C(O)O)CCNS1; activation energy 84.5 ± 0.7 kcal/mol; ΔE = -15.3 ± 0.7 kcal/mol

---

Reactions of C=C(Cl)/C=C/OC
1. C=C(Cl)C(C)C=O; activation energy 73.0 ± 2.1 kcal/mol; ΔE = -14.4 ± 0.5 kcal/mol  ([1,3] shift of a group)
2. C/C(Cl)=C/C1CO1; activation energy 97.1 ± 0.5 kcal/mol; ΔE = 5.0 ± 0.5 kcal/mol

---

Reactions of CN1[C@H]2[C@H]([SiH3])[C@]21C=O
1. C/N=C\C(C=O)=C/[SiH3]; activation energy 30.6 ± 0.6 kcal/mol; ΔE = -36.0 ± 0.6 kcal/mol
2. C/N=C(C=O)\C=C/[SiH3]; activation energy 35.9 ± 0.6 kcal/mol; ΔE = -37.0 ± 0.6 kcal/mol
3. C=N[C@@H]1/C(=C/O)[C@H]1[SiH3]; activation energy 54.9 ± 0.6 kcal/mol; ΔE = -12.4 ± 0.6 kcal/mol
4. CN1[C@H]2[C@@H]3[SiH2]OC[C@@]321; activation energy 60.1 ± 0.8 kcal/mol; ΔE = -28.2 ± 0.6 kcal/mol

---

Reactions of NSCC1CN1.OC(=S)Br
1. O[C@H](Br)SNSC[C@@H]1CN1; activation energy 56.6 ± 0.7 kcal/mol; ΔE = -2.7 ± 0.7 kcal/mol  (addition)
2. NSC[C@]1([C@](O)(S)Br)CN1; activation energy 64.1 ± 0.7 kcal/mol; ΔE = -16.7 ± 0.7 kcal/mol  (addition)
3. Br.NSC[C@H]1N[C@H]1C(O)=S; activation energy 66.8 ± 0.7 kcal/mol; ΔE = -14.0 ± 0.8 kcal/mol

---

Reactions of C=CC(=O)F.NCCCON
1. C=CC(=O)NOCCCN.F; activation energy 23.0 ± 0.8 kcal/mol; ΔE = -5.7 ± 0.8 kcal/mol
2. NCCC(C/C=C(\O)F)ON; activation energy 67.5 ± 0.8 kcal/mol; ΔE = -8.4 ± 0.8 kcal/mol  (addition)
3. C=C.NOCCCNC(=O)F; activation energy 69.9 ± 0.8 kcal/mol; ΔE = -9.4 ± 0.8 kcal/mol

---

Reactions of C[C@H]1CC[C@@H](F)CN1
1. CC1CC=CCN1.F; activation energy 64.7 ± 0.6 kcal/mol; ΔE = 15.8 ± 0.6 kcal/mol  (loss of hydrogen fluoride)
2. CC1CCC=CN1.F; activation energy 67.3 ± 0.6 kcal/mol; ΔE = 10.3 ± 0.6 kcal/mol  (loss of hydrogen fluoride)
3. C=CCCC(F)CN; activation energy 75.2 ± 0.6 kcal/mol; ΔE = 18.1 ± 0.6 kcal/mol
4. C[C@H]1[CH-]C[C@@H](F)C[NH2+]1; activation energy 76.0 ± 0.6 kcal/mol; ΔE = 72.0 ± 0.6 kcal/mol  (hydrogen shift)
5. C[C@@H]1NC[C@H]2C[C@H]21.F; activation energy 81.3 ± 0.6 kcal/mol; ΔE = 24.5 ± 0.6 kcal/mol  (loss of hydrogen fluoride)
6. C1C[C@@H]2C[C@H]1CN2.F; activation energy 90.9 ± 0.6 kcal/mol; ΔE = 10.1 ± 0.6 kcal/mol  (loss of hydrogen fluoride)
7. C/C=N/CC(F)CC; activation energy 108.1 ± 0.6 kcal/mol; ΔE = 13.2 ± 0.6 kcal/mol
8. C=CCC(C)N=C.F; activation energy 109.0 ± 0.6 kcal/mol; ΔE = 33.5 ± 0.6 kcal/mol  (loss of hydrogen fluoride)
9. CC1=NCC(F)CC1.[H][H]; activation energy 109.1 ± 0.6 kcal/mol; ΔE = 27.1 ± 0.6 kcal/mol  (loss of hydrogen)
10. FC1CCCCNC1; activation energy 130.8 ± 0.6 kcal/mol; ΔE = 7.9 ± 0.6 kcal/mol

---

Reactions of C=NC(Cl)(C#N)C1CC1
1. N#CC1=CCCN1CCl; activation energy 66.2 ± 0.6 kcal/mol; ΔE = -27.0 ± 0.6 kcal/mol
2. C=CCC(Cl)(C#N)N=C; activation energy 70.4 ± 2.1 kcal/mol; ΔE = -5.5 ± 0.6 kcal/mol
3. C=NC(Cl)(C#N)C(=C)C; activation energy 75.1 ± 0.7 kcal/mol; ΔE = -6.7 ± 0.6 kcal/mol
4. C=N[C@]1(Cl)C(=N)[C@H]2C[C@H]21; activation energy 103.2 ± 0.7 kcal/mol; ΔE = 13.5 ± 0.6 kcal/mol

---

Reactions of OCCCC1(C#CF)CON1
1. OCCCC12[C-]=C(F)[NH+]1OC2; activation energy 42.4 ± 0.8 kcal/mol; ΔE = 30.4 ± 0.8 kcal/mol  (ring closure (ring of 4))
2. C=O.N=C(C#CF)CCCO; activation energy 54.1 ± 2.1 kcal/mol; ΔE = -29.3 ± 0.8 kcal/mol  (retro-[2+2] cycloaddition)

---

Reactions of CC1(C)NC(F)CO1
1. CC1(C)N=CCO1.F; activation energy 39.9 ± 0.6 kcal/mol; ΔE = 9.0 ± 0.6 kcal/mol  (loss of hydrogen fluoride)
2. CC1(C)NC=CO1.F; activation energy 44.9 ± 0.6 kcal/mol; ΔE = 16.7 ± 0.6 kcal/mol  (loss of hydrogen fluoride)
3. CC(C)=NC(F)CO; activation energy 61.8 ± 0.6 kcal/mol; ΔE = 8.7 ± 0.6 kcal/mol
4. C=C(C)NC(F)CO; activation energy 69.6 ± 0.6 kcal/mol; ΔE = 9.9 ± 0.6 kcal/mol
5. COC(C)(C)/N=C\F; activation energy 105.7 ± 0.6 kcal/mol; ΔE = 16.3 ± 0.6 kcal/mol